Isomers by computed energy, kJ/mol (gas phase, no zero-point energy; best shapes found)

CCC(C)(C)C(=O)CF  0
C=C(CC)C(C)(O)CF  44 ± 3
C=C(C)C(C)(CF)OC  88 ± 3

C=C1C(=O)C=CC=C1N  0
C=C1C(=N)C=CC=C1O  35 ± 9
C=C1C(=O)CC=C=C1N  193 ± 9
C=C1C(N)=C=CC=C1O  225 ± 9
C=C=C(O)/C=C\C#CN  302 ± 9

C=C1[C@@H](C)C[C@H](CC)N1C  0
C/C=C1/C[C@@H](C)[C@H](C)N1C  7 ± 3
C=CC(=C)N(C)C(C)CC  92 ± 3
CCC(C)N(C)C1=CCC1  117 ± 3

CC(N)CC(=N)C=O  0
CC(=N)C/C(N)=C\O  10 ± 2
C[C@@]1(N)CC(=N)[C@H]1O  44 ± 2

CCC1CCCC(C=S)=C1C  0
C=C1/C(=C\S)CCCC1CC  22 ± 3
CC[C@@H]1CCC[C@]2(C=S)C[C@H]12  45 ± 3
C=CC(CC)C(=C)C(=C)CS  133 ± 3

COC1OC=NN1C  0
C=N/N=C/C(O)OC  54 ± 2
C/N=N/[C@@H]1O[C@H]1OC  135 ± 2
C=NN[C@@H]1O[C@H]1OC  137 ± 2
CN/N=C1/OC1OC  175 ± 2

C=C=C=CC=N  0
C=C=C1C=CN1  64 ± 2
C=CC1=NC=C1  84 ± 2
C=C=C1C[C]N1  169 ± 2

CCC(C)/C(Cl)=N/C  0
CCC(C)C(=N)CCl  4 ± 2
CC[C@@H](C)[C@@]1(Cl)CN1  71 ± 2

C=C/C(C)=C/C(=N)N  0
C=CC(=C)C=C(N)N  32 ± 2
C=CC(=C)/C=C(/[NH-])[NH3+]  204 ± 2

CC(NC=O)C(=S)C=O  0
CC1NCOC(=O)C1=S  3 ± 3
CC(NC=O)C(S)=C=O  9 ± 3
C/C=C(/S)C(=O)OC=N  24 ± 3
C=NC(C)C(=S)C(=O)O  30 ± 3
C[C@@H]1N2COC(=O)[C@]12S  39 ± 3